Isomers by computed energy, kcal/mol (gas phase, no zero-point energy; best shapes found)

isomer,energy
C=CC(Br)CC(C)=O,0.0
CC(C=O)C/C=C/Br,8.3 ± 0.6
C/C(=C/C=C/Br)CO,14.7 ± 0.6
C=C(CO)C/C=C/Br,20.4 ± 0.6
CC1(C/C=C/Br)CO1,26.0 ± 0.6
[CH2-]/[O+]=C(/C)C/C=C/Br,72.8 ± 0.6

isomer,energy
N=CC(CO)NO,0.0
NCC(CO)N=O,7.4 ± 0.5
[NH2+]=CC(CO)N[O-],37.7 ± 2.1